Lowest calculated barriers found (gas phase, no zero-point energy; reactants and products apart; from a machine-learned potential)

From C[C@]1(C=O)C=N[C@]2(CC1)CS2

| product | reaction energy (kcal/mol) | barrier (kcal/mol) | kind |
|---|---|---|---|
| CC1(C=O)C=N/C(=C\S)CC1 | -1.7 ± 0.8 | 48.0 ± 0.8 |  |
| C[C@]1(C=O)C=N[C@H](C=S)CC1 | 6.1 ± 0.8 | 50.8 ± 0.8 |  |
| CC1(C=O)C=NC(CS)=CC1 | 1.9 ± 0.8 | 52.0 ± 2.1 |  |
| C=[S+][C-]1CCC(C)(C=O)C=N1 | 32.7 ± 0.8 | 52.2 ± 2.1 | ring opening |
| CC1(C=O)C=NC(=S)CCC1 | -0.4 ± 0.8 | 71.0 ± 2.1 |  |
| C[C@@]1(C=O)CC[C@]23S[C@H]2N3C1 | 46.7 ± 0.8 | 91.7 ± 2.1 |  |
| C=O.CC1=C=NC2(CC1)CS2 | 68.2 ± 0.8 | 93.0 ± 0.8 | loss of formaldehyde |

From C1CC2=NCC2C1

| product | reaction energy (kcal/mol) | barrier (kcal/mol) | kind |
|---|---|---|---|
| C=NC1=CCCC1 | -15.2 ± 0.5 | 27.3 ± 0.5 | ring opening |
| C=CCCCC#N | -23.7 ± 0.5 | 53.2 ± 0.5 |  |

From COC1(P)CC1.COC1=CPC1

| product | reaction energy (kcal/mol) | barrier (kcal/mol) | kind |
|---|---|---|---|
| CO[C@H]1CP[C@@H]1PC1(OC)CC1 | -24.6 ± 0.8 | 49.9 ± 0.8 | addition |

From ClC1=CCSC1.OP1COCO1

| product | reaction energy (kcal/mol) | barrier (kcal/mol) | kind |
|---|---|---|---|
| ClC1(OP2COCO2)CCSC1 | -16.9 ± 0.8 | 49.9 ± 0.9 | addition |
| Cl[C@H]1CSC[C@@H]1OP1COCO1 | -15.4 ± 0.8 | 52.0 ± 0.8 | addition |

From COC(C)C(=N)O

| product | reaction energy (kcal/mol) | barrier (kcal/mol) | kind |
|---|---|---|---|
| COC(C)C(N)=O | -11.9 ± 0.5 | 35.3 ± 0.5 | [1,3] hydrogen shift |
| C/C=C(/N)O.C=O | 24.0 ± 0.5 | 62.8 ± 0.5 | loss of formaldehyde |
| COC(C)C#N.O | 11.7 ± 0.5 | 67.2 ± 0.5 | loss of water |
| C[CH-][OH+]C.N=C=O | 92.9 ± 0.5 | 87.2 ± 0.5 | loss of isocyanic acid |
| COC(C)=C=N.O | 40.3 ± 0.5 | 90.5 ± 0.5 | loss of water |

From CC1(F)COCN1

| product | reaction energy (kcal/mol) | barrier (kcal/mol) | kind |
|---|---|---|---|
| CC1=NCOC1.F | 7.9 ± 0.5 | 39.0 ± 0.5 | loss of hydrogen fluoride |
| C=C1COCN1.F | 19.9 ± 0.5 | 40.0 ± 0.5 | loss of hydrogen fluoride |
| CC1=COCN1.F | 18.0 ± 0.5 | 42.9 ± 0.5 | loss of hydrogen fluoride |
| C=NC(C)(F)CO | 7.3 ± 0.5 | 66.1 ± 0.5 |  |
| C=C(F)COCN | 19.2 ± 0.5 | 76.0 ± 0.5 |  |
| C=O.CCC(=N)F | 16.8 ± 0.5 | 91.6 ± 0.5 | loss of formaldehyde |
| COC/N=C(/C)F | 10.9 ± 0.5 | 102.9 ± 0.5 |  |
| C.FC1=NCOC1 | 16.5 ± 0.5 | 104.9 ± 0.5 | loss of methane |
| COC/N=C(\C)F | 13.7 ± 0.5 | 109.7 ± 0.5 |  |

From NC1=CCP1N.O=c1nn[nH][nH]1

| product | reaction energy (kcal/mol) | barrier (kcal/mol) | kind |
|---|---|---|---|
| NP1CC=C1NC1(O)N=NNN1 | -2.4 ± 0.9 | 37.0 ± 0.8 | addition |
| NP1C=CC1(N)N1NNNC1=O | -1.1 ± 0.8 | 41.7 ± 0.8 | addition |
| N=C1[C@H](O[C@@H]2N=NNN2)CP1N | 9.4 ± 0.9 | 63.9 ± 0.8 | addition |

From C=C1OC1SC.COC(=S)C=O

| product | reaction energy (kcal/mol) | barrier (kcal/mol) | kind |
|---|---|---|---|
| COC(=S)C(O)CC([O-])=C=[S+]C | -14.9 ± 0.8 | 24.5 ± 0.9 |  |
| COC(=C=O)SC[C@H]1O[C@H]1SC | -9.0 ± 0.8 | 45.4 ± 0.8 | addition |